Calculated relative energies of isomers, kcal/mol (gas phase, electronic energies; best shapes found; machine-learned potential)

isomer,energy
C=C(C)OC(C)SC(N)=O,0.0
C[C@@H]1COC(=N)S[C@H](C)O1,14.8 ± 0.7
C=C(C)OC(C)SC(=N)O,20.3 ± 0.7
C=C1CO[C@@H](N)S[C@H](C)O1,27.4 ± 0.7
C=C1CO[C@@H](N)S[C@@H](C)O1,28.5 ± 0.7

isomer,energy
C=CC(=O)/C(CSC)=N/O,0.0
C/C=C1/ON(O)/C1=C/SC,56.9 ± 0.7
C=C1/C(=C\CSC)ON1O,57.1 ± 0.7
C=CC1=C(CSC)N(O)O1,58.6 ± 0.7

isomer,energy
CCSC(CO)OC=O,0.0
C[C@@H](C=O)S[C@@H](O)CO,7.3 ± 0.6
C/C(=C/O)SC(O)CO,9.5 ± 0.6
C/C(=C\O)SC(O)CO,12.9 ± 0.6

isomer,energy
CC[C@@]1(C)CCS[C@@]1(Cl)Br,0.0
C=C[C@](C)(CC)[C@](S)(Cl)Br,22.2 ± 0.7
C/C=C(/C)CC[SH+][C-](Cl)Br,75.2 ± 0.7

isomer,energy
CC/C(C=O)=C(\C)C(C)=N,0.0
C=C1NOCC(CC)=C1C,36.4 ± 0.7
CCC12CON1C(C)=C2C,61.1 ± 0.7
C=C1[NH2+]OC=C(CC)[C-]1C,87.1 ± 0.7

isomer,energy
F[C@H]1C=N[C@H]2[C@H](Br)[C@H]21,0.0
F[C@@H]1C=CN2[C@@H]1[C@@H]2Br,7.3 ± 0.6
F[C@@H]1[C@H]2C=N[C@@H]1[C@@H]2Br,9.2 ± 0.6

isomer,energy
N#CCC1(N)CCCO1,0.0
CCCOC(=N)CC#N,7.7 ± 0.6
C=CCC(N)(O)CC#N,9.2 ± 0.6
N#CCC(=N)CCCO,12.0 ± 0.6
N=C1CC2(CCCO2)N1,16.4 ± 0.6
N=C=CC1(N)CCCO1,28.1 ± 0.6

isomer,energy
CC(S)C(=N)CO,0.0
CC(N)/C(S)=C\O,0.2 ± 0.5
CC(N)C(=S)CO,3.0 ± 0.5
C=CC(N)(S)CO,7.4 ± 0.5
C[C@@H]1NC[C@@]1(O)S,13.3 ± 0.5
C[C@@H]1N[C@]1(S)CO,15.2 ± 0.5

isomer,energy
CC1=C[C@@](C)(N)[C@@H](C)[C@H]1C,0.0
C=C(C)[C@H](C)[C@H](C)C(C)=N,11.9 ± 0.7
C[C@@H]1[C@H](C)[C@@]2(C)C[C@]1(C)N2,13.1 ± 0.7
C[C@H]1[C@H](C)[C@H](C)[C@]2(C)N[C@H]12,14.2 ± 0.7

isomer,energy
CCCC(C)C=O,0.0
CCC/C=C(\C)O,5.0 ± 0.3
CCC/C(C)=C/O,7.2 ± 0.3